Computed reactions, easiest found (gas phase, no zero-point energy; relative to the pair in contact; products in contact; from a machine-learned potential, ±4 kJ/mol)

reaction, barrier, reaction energy (kJ/mol)
C#CCC1=CC(=O)C=CC1=O.O=P([O-])(O)O -> C#C/C=C1/C=C([O-])C=CC1=O.O=P(O)(O)O | 59 | 22
O=C1C=CC(=O)C(F)=C1.O=P([O-])(O)O -> O=C1C=CC([O-])=C(F)C1OP(=O)(O)O | 72 | 62
C#CCC1=CC(=O)C=CC1=O.[F-] -> C#CCC1=CC([O-])(F)C=CC1=O | 22 | -50